Computed reactions, easiest found (electronic energies, gas phase; products apart; ±2 kJ/mol)

Start: CC(C)C(N)N=N

| product | reaction energy (kJ/mol) | barrier (kJ/mol) | kind |
|---|---|---|---|
| CC(C)[C]N.N#N.[H][H] | +65 | 221 |  |
| C=CC.N/C=N\N | +62 | 247 | loss of propene |
| C[C-](C)C([NH3+])N=N | +323 | 337 | [1,3] hydrogen shift |